Computed activation energies (gas phase, electronic energies; closed-shell steps only; machine-learned potential)

**C=C=C(SC=O)C(O)OC**
- C=C=C(C=O)SC=O.CO: barrier 190 ± 3 kJ/mol
- C=C(C=O)C(=S)C(O)OC: barrier 192 ± 3 kJ/mol
- CC#CC(O)OC.O=C=S: barrier 195 ± 3 kJ/mol
- C=C1OCS/C1=C(\O)OC: barrier 283 ± 3 kJ/mol
**CC(=C=S)C#N**
- CC1=C(C#N)S1: barrier 281 ± 9 kJ/mol
- C=C(C#N)C=S: barrier 284 ± 2 kJ/mol
- N#CC1CC1=S: barrier 307 ± 2 kJ/mol
- N#CC1=C(S)C1: barrier 343 ± 2 kJ/mol
- CC1=C=S2=NC=21: barrier 422 ± 2 kJ/mol
- N=C1CC1=C=S: barrier 489 ± 3 kJ/mol
**C[C@H]1CC=C[C@H]1C#CSCN**
- C=N.C[C@H]1CC=C[C@H]1C=C=S: barrier 133 ± 3 kJ/mol
**CCC1=C=C(C)CC(Cl)=C=N1**
- CC/C(=N/C#CCl)C1=C(C)C1: barrier 193 ± 4 kJ/mol
- C=C(C#CCC)CC(Cl)C#N: barrier 307 ± 9 kJ/mol